Easiest reactions found, calculated (gas phase, no zero-point energy; products apart; closed-shell steps only; from a machine-learned potential, ±0.7 kcal/mol)

Reactions of CCCC(C)(O)CON

| product | barrier (kcal/mol) | reaction energy (kcal/mol) |
|---|---|---|
| CC/C=C(\C)CON.O | 72.4 | 14.4 |
| CC(=O)CON.CCC | 89.3 | 10.0 |
| CCCC(C)=O.CON | 95.2 | 11.1 |


Reactions of C[C@@](O)(F)[C@H](C=O)C(=O)O

| product | barrier (kcal/mol) | reaction energy (kcal/mol) |
|---|---|---|
| CC(O)(F)/C=C\O.O=C=O | 35.6 | -0.6 |
| CC(=O)F.O=CC=C(O)O | 37.7 | 10.2 |
| CC(=O)C(C=O)C(=O)O.F | 45.7 | 13.1 |
| C[C@]1(F)O[C@H](O)[C@@H]1C(=O)O | 56.2 | 8.0 |
| CC(O)(F)/C(=C/O)C(=O)O | 64.1 | -2.1 |
| CC(O)(F)C(=C=O)C=O.O | 70.8 | 32.0 |
| C/C(F)=C(\C=O)C(=O)O.O | 71.5 | 21.2 |
| CC(O)(F)CC=O.O=C=O | 79.2 | -8.2 |
| C.O=CC(C(=O)O)C(=O)F | 90.3 | 11.7 |


Reactions of CSC1CC(=O)CN1

| product | barrier (kcal/mol) | reaction energy (kcal/mol) |
|---|---|---|
| CS/C=N/CC(C)=O | 62.6 | 5.8 |
| C=C(NCC=O)SC | 65.9 | 16.7 |
| C[NH+]1CC(=O)CC1[S-] | 68.2 | 21.1 |
| O[C@@]12CN[C@@H](C1)SC2 | 84.2 | -2.7 |